Easiest computed reactions found for O=S(=O)(Cl)Cc1cccs1, by partner (gas phase, electronic energies; reactants and products apart; closed-shell steps only; ±4 kJ/mol)

barrier and reaction energy in kJ/mol
formic acid → O=CO[C@@H]1C=CS[C@H]1CS(=O)(=O)Cl   177   26
methylamine → CNS(=O)(=O)Cc1cccs1.Cl   88   -42
hydrogen bromide → O=S(=O)(Cl)CC1(Br)CC=CS1   140   22
hydrogen fluoride → O=S(O)(F)(Cl)Cc1cccs1   153   127
ethanol → CCOS(=O)(O)(Cl)Cc1cccs1   199   162
hydrazoic acid → O=S(=O)(Cl)CC1=C[C@@H]2NN=N[C@@H]2S1   132   -16
methanethiol → CSS(=O)(O)(Cl)Cc1cccs1   175   142
trimethylamine → CN(C)CS(=O)(O)(Cl)Cc1cccs1   352   132